Computed reactions and their energies (electronic energies, gas phase; products apart; closed-shell steps only; ±0.6 kcal/mol)

Reactions of CC1=C/C(=C\N)C(C)C(=S)C1

| product | reaction energy (kcal/mol) |
|---|---|
| C[C@H]1C(=S)C[C@@H](C)C=C1C=N | 4.1 |
| C[C@H]1C=C2[C@H](C[C@H]2N)C(=S)C1 | 15.4 |
| CC1=C[C@]2(CN)C[C@@H]2C(=S)C1 | 12.0 |

Reactions of CCC(C)(P)C(=O)CN

| product | reaction energy (kcal/mol) |
|---|---|
| CC[C@]1(C)P[C@@]1(O)CN | 7.4 |
| CCC(C)=P.NCC=O | 25.5 |
| CCC(C)=P.CN.[C-]#[O+] | 27.1 |
| CC[C@]1(C)PO[C@@H]1CN | 2.1 |

Reactions of CC(CO)SC(=N)C(=N)O

| product | reaction energy (kcal/mol) |
|---|---|
| C=CCO.N=C(O)C(N)=S | 13.2 |
| CC(S)COC(=N)C(=N)O | -2.9 |
| CC(CO)SC(=N)C#N.O | 12.7 |
| CC(CO)SC=N.N=C=O | 3.5 |

Reactions of C=C(CCO)CO/C=C/CC(=O)O

| product | reaction energy (kcal/mol) |
|---|---|
| C=C(CCO)CC(C=O)CC(=O)O | -15.9 |
| C=C(CCO)COC/C=C\C(=O)O | 3.9 |
| C=CC(=C)CO/C=C/CC(=O)O.O | 9.1 |
| C=C(CCO)CO/C=C/C.O=C=O | -5.6 |
| C=C(CCO)CO/C=C/C=C=O.O | 37.5 |
| C=C(C)CO/C=C/CC(=O)O.C=O | 17.8 |